Easiest computed reactions found for C=CC/C=C/C#N, by partner (gas phase, no zero-point energy; relative to separate molecules; closed-shell steps only; machine-learned potential, ±0.7 kcal/mol)

| partner | products | barrier (kcal/mol) | reaction energy (kcal/mol) |
|---|---|---|---|
| cyclopentadiene | C=CC[C@@H]1[C@@H](C#N)[C@H]2C=C[C@@H]1C2 | 17 | -28 |
| water | CC(O)C/C=C/C#N | 56 | -15 |
| nitrone | C=CC[C@@H]1ON(C)C[C@H]1C#N | 12 | -30 |
| ozone | N#C/C=C/CC1COOO1 | 4 | -56 |
| 1-methoxybutadiene | C=CC[C@H]1[C@@H](OC)C=CC[C@@H]1C#N | 23 | -39 |
| methylamine | CNC(C)C/C=C/C#N | 51 | -20 |
| hydrogen fluoride | CC(F)C/C=C/C#N | 45 | -17 |
| silane | C=CCCC=C=N[SiH3] | 48 | -17 |